Lowest calculated barriers found (gas phase, no zero-point energy; reactants and products apart; closed-shell steps only; ±0.6 kcal/mol)

# CCC(O)(Cl)C(C)=O

| product | barrier (kcal/mol) | reaction energy (kcal/mol) |
|---|---|---|
| CCC(=O)C(C)=O.Cl | 35.3 | +12.2 |
| C/C=C(/O)C(C)=O.Cl | 43.0 | +18.7 |
| C/C=C(\O)C(C)=O.Cl | 46.8 | +13.3 |
| CC(=O)C(C)(O)CCl | 75.7 | +2.9 |
| C=C(O)C(O)(Cl)CC | 76.9 | +13.4 |
| C/C=C(\Cl)C(C)=O.O | 79.9 | +17.2 |
| CC.CC(=O)C(=O)Cl | 91.5 | +16.8 |
| CC=O.CCC(=O)Cl | 92.3 | +13.8 |

---

# C=CC(F)F.CBC

| product | barrier (kcal/mol) | reaction energy (kcal/mol) |
|---|---|---|
| CB(C)C(C)C(F)F | 3.0 | -35.9 |
| CB(C)CCC(F)F | 3.5 | -36.2 |
| CBCC(C)C(F)F | 22.9 | -26.1 |
| C=C(B(C)C)C(F)F.[H][H] | 26.2 | -1.3 |
| CB(C)/C=C\C(F)F.[H][H] | 28.7 | +0.9 |
| C.C=C(BC)C(F)F | 33.0 | -6.4 |
| C=CC(F)(F)B(C)C.[H][H] | 35.7 | +4.8 |
| C.C=CC(F)(F)BC | 38.8 | +1.8 |

---

# CCC/C(C)=C/CO

| product | barrier (kcal/mol) | reaction energy (kcal/mol) |
|---|---|---|
| C=C.C=C(C)CCO | 60.2 | +24.4 |
| C=CC(=C)CCC.O | 64.9 | +8.8 |